[R]CC(=S)OC(F)(F)F ([1,3] hydrogen shift): computed barriers for 6 substituents R (gas phase, electronic energies; closed-shell steps only; lowest routes found; machine-learned potential, ±0.6 kcal/mol)

R = methyl: CCC(=S)OC(F)(F)F → C/C=C(/S)OC(F)(F)F

barrier, kcal/mol
C#CCC(=S)OC(F)(F)F → C#C/C=C(/S)OC(F)(F)F: 56
CC#CCC(=S)OC(F)(F)F → CC#C/C=C(/S)OC(F)(F)F: 56
FCC(=S)OC(F)(F)F → F/C=C(/S)OC(F)(F)F: 61
CCC(=S)OC(F)(F)F → C/C=C(/S)OC(F)(F)F: 62
CC(=S)OC(F)(F)F → C=C(S)OC(F)(F)F: 63
OCC(=S)OC(F)(F)F → O/C=C(/S)OC(F)(F)F: 63